Calculated reactions, lowest barriers found (gas phase, no zero-point energy; products apart)

product, barrier, reaction energy (eV)

Reactions of CC#C[C@@]12C[C@]1(Cl)[C]O2
CC#CC1=C(Cl)C1.[C-]#[O+]	0.68 ± 0.09	-2.01 ± 0.03
CC#C[C-]1[O+]=C2CC21Cl	1.59 ± 0.03	-0.22 ± 0.03